Computed reactions, easiest found (electronic energies, gas phase; reactants and products apart; closed-shell steps only; from a machine-learned potential)

Reactant: OC1C=C(F)OC1
Product: O=C(F)[C@@H]1C[C@@H]1O
Reaction energy: -9.8 ± 0.5 kcal/mol
Barrier: 49.8 ± 0.5 kcal/mol

Reactant: OC1C=C(F)OC1
Product: C/C(O)=C\C(=O)F
Reaction energy: -26.2 ± 0.5 kcal/mol
Barrier: 56.6 ± 0.5 kcal/mol

Reactant: OC1C=C(F)OC1
Product: Fc1ccco1.O
Reaction energy: 0.2 ± 0.5 kcal/mol
Barrier: 58.5 ± 0.5 kcal/mol

Reactant: OC1C=C(F)OC1
Product: OC1(F)C=CCO1
Reaction energy: -13.9 ± 0.5 kcal/mol
Barrier: 61.2 ± 0.5 kcal/mol

Reactant: OC1C=C(F)OC1
Product: C=C(F)OCC=O
Reaction energy: 11.8 ± 0.5 kcal/mol
Barrier: 62.1 ± 0.5 kcal/mol

Reactant: OC1C=C(F)OC1
Product: CO/C(F)=C\C=O
Reaction energy: 5.9 ± 0.5 kcal/mol
Barrier: 91.5 ± 0.5 kcal/mol

* * *

Reactant: Cl.N#C[SiH2]Cl
Product: N=C(Cl)[SiH2]Cl
Reaction energy: 3.2 ± 0.3 kcal/mol
Barrier: 36.3 ± 0.3 kcal/mol

Reactant: Cl.N#C[SiH2]Cl
Product: N#C[SiH](Cl)Cl.[H][H]
Reaction energy: -18.0 ± 0.3 kcal/mol
Barrier: 43.3 ± 0.3 kcal/mol

* * *

Reactant: C[C@@]1(O)[C@H](N)[C@@H](PS)[C@@H]1S
Product: C[C@@]1(O)C=C(PS)[C@@H]1S.N
Reaction energy: 22.9 ± 0.7 kcal/mol
Barrier: 61.6 ± 0.7 kcal/mol

Reactant: C[C@@]1(O)[C@H](N)[C@@H](PS)[C@@H]1S
Product: C[C@]1(O)C=C(PS)[C@H]1N.S
Reaction energy: 26.3 ± 0.7 kcal/mol
Barrier: 70.8 ± 0.7 kcal/mol

Reactant: C[C@@]1(O)[C@H](N)[C@@H](PS)[C@@H]1S
Product: C=C1[C@@H](S)[C@H](PS)[C@H]1N.O
Reaction energy: 21.5 ± 0.7 kcal/mol
Barrier: 74.7 ± 0.7 kcal/mol

Reactant: C[C@@]1(O)[C@H](N)[C@@H](PS)[C@@H]1S
Product: CC(=O)[C@H](N)[C@H](CS)PS
Reaction energy: -8.1 ± 0.7 kcal/mol
Barrier: 77.5 ± 0.7 kcal/mol

* * *

Reactant: FC[SiH2]Cl.c1cc[nH]c1
Product: FC[Si@@H](Cl)[C@@H]1C=CCN1
Reaction energy: -2.4 ± 0.6 kcal/mol
Barrier: 34.2 ± 0.6 kcal/mol

Reactant: FC[SiH2]Cl.c1cc[nH]c1
Product: FC[Si@@H](Cl)[C@H]1C=CCN1
Reaction energy: -1.2 ± 0.6 kcal/mol
Barrier: 37.4 ± 0.6 kcal/mol

Reactant: FC[SiH2]Cl.c1cc[nH]c1
Product: F[C@@H]([SiH2]Cl)[C@@H]1C=CCN1
Reaction energy: 2.7 ± 0.6 kcal/mol
Barrier: 59.3 ± 0.6 kcal/mol

* * *

Reactant: CNN1CC1=C=N
Product: C=C(C#[NH+])[N-]NC
Reaction energy: 3.9 ± 0.5 kcal/mol
Barrier: 20.7 ± 0.6 kcal/mol

Reactant: CNN1CC1=C=N
Product: C/N=N/CC=C=N
Reaction energy: -35.1 ± 0.5 kcal/mol
Barrier: 25.9 ± 2.1 kcal/mol

Reactant: CNN1CC1=C=N
Product: C[NH2+]N1C[C-]1C#N
Reaction energy: 10.0 ± 0.5 kcal/mol
Barrier: 33.9 ± 0.5 kcal/mol

Reactant: CNN1CC1=C=N
Product: C=N.N=CC1=NC1
Reaction energy: -17.0 ± 0.5 kcal/mol
Barrier: 37.9 ± 0.6 kcal/mol

Reactant: CNN1CC1=C=N
Product: CNN1CC1C#N
Reaction energy: -39.1 ± 0.5 kcal/mol
Barrier: 69.5 ± 0.5 kcal/mol

* * *

Reactant: [SiH3]Cl.c1ccoc1
Product: Cl[SiH2]C1C=CCO1
Reaction energy: -7.9 ± 0.5 kcal/mol
Barrier: 35.3 ± 0.5 kcal/mol

Reactant: [SiH3]Cl.c1ccoc1
Product: [SiH3][C@@H]1C=C[C@H](Cl)O1
Reaction energy: 24.9 ± 0.5 kcal/mol
Barrier: 41.9 ± 0.5 kcal/mol

Reactant: [SiH3]Cl.c1ccoc1
Product: [SiH3][C@@H]1OC=C[C@@H]1Cl
Reaction energy: 25.1 ± 0.5 kcal/mol
Barrier: 48.7 ± 0.5 kcal/mol

Reactant: [SiH3]Cl.c1ccoc1
Product: Cl[SiH2]C1CC=CO1
Reaction energy: -10.3 ± 0.5 kcal/mol
Barrier: 48.9 ± 0.5 kcal/mol

Reactant: [SiH3]Cl.c1ccoc1
Product: Cl.[SiH3]c1ccoc1
Reaction energy: 20.1 ± 0.5 kcal/mol
Barrier: 52.1 ± 0.5 kcal/mol

* * *

Reactant: CC(C)OC/C(Cl)=C/Cl
Product: C=C(Cl)CCl.CC(C)=O
Reaction energy: -1.1 ± 0.6 kcal/mol
Barrier: 49.2 ± 0.7 kcal/mol

Reactant: CC(C)OC/C(Cl)=C/Cl
Product: C=CC.OC/C(Cl)=C/Cl
Reaction energy: 18.9 ± 0.6 kcal/mol
Barrier: 69.8 ± 0.6 kcal/mol

Reactant: CC(C)OC/C(Cl)=C/Cl
Product: CC(C)OC1[C@@H](Cl)[C@@H]1Cl
Reaction energy: 10.0 ± 0.6 kcal/mol
Barrier: 75.4 ± 0.7 kcal/mol

Reactant: CC(C)OC/C(Cl)=C/Cl
Product: CC1C/C(=C\Cl)CO1.Cl
Reaction energy: -1.8 ± 0.6 kcal/mol
Barrier: 80.1 ± 0.7 kcal/mol

Reactant: CC(C)OC/C(Cl)=C/Cl
Product: C[C@@H]1C[C@@](Cl)(CCl)CO1
Reaction energy: -19.8 ± 0.6 kcal/mol
Barrier: 97.2 ± 0.7 kcal/mol

Reactant: CC(C)OC/C(Cl)=C/Cl
Product: CC1(C)OCC1(Cl)CCl
Reaction energy: -4.5 ± 0.6 kcal/mol
Barrier: 100.0 ± 0.7 kcal/mol

* * *

Reactant: BO.C#C[SiH2]Cl
Product: C=C(BO)[SiH2]Cl
Reaction energy: -44.3 ± 0.4 kcal/mol
Barrier: 16.0 ± 0.4 kcal/mol

Reactant: BO.C#C[SiH2]Cl
Product: C#C[SiH2][OH+][BH2-]Cl
Reaction energy: -0.6 ± 0.4 kcal/mol
Barrier: 16.4 ± 0.4 kcal/mol

Reactant: BO.C#C[SiH2]Cl
Product: OB/C=C/[SiH2]Cl
Reaction energy: -42.9 ± 0.4 kcal/mol
Barrier: 19.1 ± 0.4 kcal/mol

Reactant: BO.C#C[SiH2]Cl
Product: BO[SiH2]C#C.Cl
Reaction energy: 1.6 ± 0.4 kcal/mol
Barrier: 24.2 ± 0.4 kcal/mol

Reactant: BO.C#C[SiH2]Cl
Product: C#C[SiH3].OBCl
Reaction energy: -0.9 ± 0.4 kcal/mol
Barrier: 28.5 ± 0.4 kcal/mol

Reactant: BO.C#C[SiH2]Cl
Product: OBC#C[SiH2]Cl.[H][H]
Reaction energy: -8.0 ± 0.4 kcal/mol
Barrier: 37.6 ± 0.4 kcal/mol